[1,4] hydrogen shift, calculated (gas phase, no zero-point energy; closed-shell steps only)

barrier, reaction energy in kcal/mol
C=C1C[C@H](N)[C@@](C)(N)[C@H](Cl)O1 → CC1=[O+][C-](Cl)[C@](C)(N)[C@@H](N)C1: 77 ± 2, 45 ± 1
C=CNC1=NCNC1=S → C=C[N-]C1=NC[NH+]=C1S: 56 ± 1, 52 ± 1
FC#CNCF → F/C=[C-]/[NH+]=C/F: 49 ± 1, 16 ± 1
CC(=S)N1POCC1=S → CC(=S)[N+]1=C(S)CO[P-]1: 57 ± 2, 41 ± 2
C/N=C(\C)C(=S)C(C)N → CN/C(C)=C(/[S-])C(C)=[NH2+]: 33 ± 1, 3 ± 1
C=C(SC)/C(O)=C1/CS1 → C/[S+]=C(C)\C([O-])=C1\CS1: 44 ± 1, 24 ± 2
S=C=C=N[C@H]1CC[C@H]2C[C@H]21 → [S-]C=C=[N+]=C1CC[C@H]2C[C@@H]12: 44 ± 2, -1 ± 2
C=C1N(CC)C1(C)C → C[CH-][N+]1=C(C)C1(C)C: 56 ± 1, 30 ± 1
CC1(C)CNC1=C=S → CC1(C)C=[NH+]/C1=C\[S-]: 73 ± 1, 8 ± 1
CC1=[S+]C([S-])=C(F)C1=S → C=C1SC(=S)C(F)C1=S: 70 ± 2, -6 ± 2
O[C@]1(OP)C2=C(S)[C@H]1CO2 → O[C@]1(OP)C2=C([S-])[C@H]1C[OH+]2: 27 ± 2, -4 ± 2
C=C(CN=O)NC → C=C(C[NH+]=O)[N-]C: 39 ± 2, 30 ± 2